Computed reactions, easiest found (gas phase, no zero-point energy; reactants and products apart; closed-shell steps only; ±0.9 kcal/mol)

product, barrier, reaction energy (kcal/mol)

COC[C@@]1([SiH2]N)O[C@@H]1N
COCC(O)(C=N)[SiH2]N	60.6	-12.2
COCC(O)(C=N)[SiH-][NH3+]	62.7	17.5

CC1=C(F)N(C)N1.CNC(S)C=O
C=C1NN(C)[C@@]1(F)[C@H](O)[C@H](S)NC	26.9	-24.1  (addition)
C=C1NN(C)[C@@]1(F)OC[C@H](S)NC	40.2	-19.0  (addition)
CC1=C(F)N(C)N1C=O.CNCS	64.8	-7.9